Loss of methylamine, calculated barrier and reaction energy (gas phase, electronic energies; products apart; closed-shell steps only)

barrier, reaction energy in kJ/mol
- CN[C@]1(N=O)NC[C@H]1F → CN.O=NC1=NCC1F: 256 ± 9, 110 ± 9
- CNC(C)B(C)N → C=CB(C)N.CN: 291 ± 2, 74 ± 2
- CN[C@H](N)[C@H](Cl)C(C)=O → CC(=O)C(Cl)C=N.CN: 241 ± 3, 87 ± 3
- CNS/C(=C\CS)C(=S)C#N → CN.N#CC1=C(/C=C\S)SS1: 122 ± 3, -3 ± 3